Calculated reaction energies (electronic energies, gas phase; ±0.5 kcal/mol)

reactant: CC(=O)/C(S)=C/O
product: C[C@]1(O)C(=S)[C@H]1O
reaction energy: 42.0 kcal/mol

reactant: CC(=O)/C(S)=C/O
product: C=C(O)/C(S)=C/O
reaction energy: 13.5 kcal/mol

reactant: CC(=O)/C(S)=C/O
product: CC(=O)C(=S)CO
reaction energy: 8.8 kcal/mol